Calculated reactions, lowest barriers found (electronic energies, gas phase; products apart)

CS[C@]1(C=C(Cl)Cl)N[C@@H]1CP
1. CS/C(=C/C(Cl)Cl)C(=N)CP; Ea = 221 ± 9 kJ/mol   energy change -79 ± 3 kJ/mol
2. CSC(=C=C(Cl)Cl)C(N)CP; Ea = 263 ± 3 kJ/mol   energy change 9 ± 3 kJ/mol
3. CSC(N)(C=C(Cl)Cl)/C=C/P; Ea = 295 ± 3 kJ/mol   energy change -26 ± 3 kJ/mol

---

FC1=CCS1
1. C=CC(F)=S; Ea = 112 ± 2 kJ/mol   energy change -47 ± 1 kJ/mol
2. FC1=[S+][CH-]C1; Ea = 268 ± 1 kJ/mol   energy change 176 ± 1 kJ/mol
3. FSC1=CC1; Ea = 384 ± 2 kJ/mol   energy change 173 ± 2 kJ/mol
4. F/C=C1/CS1; Ea = 470 ± 2 kJ/mol   energy change 32 ± 1 kJ/mol

---

O=C=C1CCCC(Cl)S1
1. Cl.O=C=C1CCC=CS1; Ea = 201 ± 3 kJ/mol   energy change 75 ± 3 kJ/mol
2. O=C1C(=S)CCCC1Cl; Ea = 241 ± 9 kJ/mol   energy change 1 ± 3 kJ/mol
3. O=CC(=S)CC/C=C/Cl; Ea = 265 ± 3 kJ/mol   energy change 74 ± 3 kJ/mol
4. O=CC(=S)CC/C=C\Cl; Ea = 284 ± 3 kJ/mol   energy change 73 ± 3 kJ/mol
5. O=C=CCCCC(=S)Cl; Ea = 303 ± 3 kJ/mol   energy change 65 ± 3 kJ/mol
6. O=C[C@]12C[C@H]1C[C@@H](Cl)S2; Ea = 340 ± 3 kJ/mol   energy change 29 ± 3 kJ/mol
7. OC#CCCCC(=S)Cl; Ea = 350 ± 3 kJ/mol   energy change 188 ± 3 kJ/mol
8. C=CCC(Cl)SC#CO; Ea = 399 ± 3 kJ/mol   energy change 222 ± 3 kJ/mol

---

CC1(/C=C(\N)O)CCSC1
1. CC1(C=C=O)CCSC1.N; Ea = 174 ± 3 kJ/mol   energy change 53 ± 3 kJ/mol
2. CC1(CC(N)=O)CCSC1; Ea = 177 ± 3 kJ/mol   energy change -103 ± 3 kJ/mol
3. CSCC/C(C)=C/C(=N)O; Ea = 247 ± 3 kJ/mol   energy change 23 ± 3 kJ/mol
4. CC1(C=C=N)CCSC1.O; Ea = 264 ± 3 kJ/mol   energy change 87 ± 3 kJ/mol
5. CCSC/C(C)=C/C(=N)O; Ea = 275 ± 3 kJ/mol   energy change 23 ± 3 kJ/mol
6. C.N=C(O)/C=C1\CCSC1; Ea = 285 ± 3 kJ/mol   energy change 31 ± 3 kJ/mol